Calculated reaction path (gas phase, no zero-point energy; ±0.03 eV)

O=C1NCN1SS → C=[NH+]/C([O-])=N/SS (ring opening)

Start (Å)
O -0.6 -2.1 1.2
C -0.1 -1.3 0.5
N 0.4 -1.2 -0.8
C 0.9 0.1 -0.6
N 0.3 0.1 0.8
S -0.6 1.2 1.6
S -2.3 1.5 0.5
H 1.0 -2.0 -1.1
H 2.0 0.3 -0.6
H 0.4 0.9 -1.2
H -1.8 2.5 -0.3

Saddle point (Å), 1.72 eV above the start
O -1.1 -1.6 0.7
C -0.2 -0.9 0.4
N 0.8 -1.2 -0.7
C 1.3 -0.1 -1.1
N 0.3 0.3 0.8
S -0.7 1.1 1.9
S -2.6 1.3 1.1
H 1.3 -2.1 -0.6
H 2.3 -0.0 -1.4
H 0.6 0.7 -1.4
H -2.4 2.5 0.5

Product (Å), 1.09 eV from the start
O -0.9 -1.6 0.6
C -0.2 -0.6 0.4
N 0.9 -1.0 -0.6
C 1.8 -0.2 -1.1
N -0.0 0.6 0.7
S -1.1 1.2 1.9
S -3.0 1.1 1.2
H 0.8 -2.0 -0.9
H 2.5 -0.6 -1.8
H 1.7 0.8 -0.8
H -3.0 2.2 0.5

Changing bonds at start, saddle and product (Å; atoms numbered as listed): C4–N5 1.47, 2.24, 2.71


C=C(C)C/N=C/C(C)F → C=C(C)C.CC(F)C#N

Start (Å)
C -0.3 -0.6 -3.1
C -0.9 -0.6 -1.9
C -2.3 -0.3 -1.6
C -0.1 -1.1 -0.7
N -0.1 -0.1 0.3
C 1.1 0.2 0.8
C 1.2 1.3 1.8
C 1.0 0.7 3.2
F 2.5 1.7 1.8
H -0.9 -0.2 -4.0
H 0.7 -0.9 -3.3
H -2.8 0.1 -2.5
H -2.4 0.5 -0.9
H -2.9 -1.1 -1.3
H -0.6 -2.0 -0.3
H 0.9 -1.4 -1.0
H 2.0 -0.2 0.4
H 0.6 2.1 1.6
H -0.1 0.4 3.3
H 1.2 1.4 4.0
H 1.6 -0.2 3.4

Saddle point (Å), 2.07 eV above the start
C 0.2 -0.1 -2.0
C -0.7 -1.1 -1.6
C -2.2 -0.7 -1.5
C -0.2 -2.1 -0.7
N 0.2 -0.9 0.9
C 0.6 0.2 0.6
C 1.1 1.4 1.3
C 0.8 1.4 2.8
F 2.5 1.4 1.2
H -0.1 0.7 -2.6
H 1.2 -0.4 -2.3
H -2.5 -0.3 -2.4
H -2.3 0.0 -0.7
H -2.8 -1.6 -1.3
H -0.8 -2.8 -0.3
H 0.8 -2.3 -0.8
H 0.5 0.4 -0.7
H 0.8 2.3 0.8
H -0.3 1.4 2.9
H 1.2 2.2 3.3
H 1.1 0.5 3.3

Product (Å), 0.05 eV from the start
C 0.5 -0.8 -2.2
C -0.4 -2.0 -2.0
C -1.8 -1.7 -1.5
C -0.1 -3.2 -2.3
N -0.7 0.5 1.4
C -0.0 1.4 1.7
C 0.8 2.5 2.1
C 0.7 2.8 3.6
F 2.1 2.3 1.8
H 0.1 -0.1 -2.9
H 1.5 -1.1 -2.6
H -2.3 -1.0 -2.2
H -1.7 -1.2 -0.6
H -2.4 -2.6 -1.4
H -0.7 -4.1 -2.2
H 0.9 -3.5 -2.7
H 0.6 -0.3 -1.2
H 0.5 3.4 1.6
H -0.4 3.0 3.9
H 1.3 3.6 3.9
H 1.0 1.9 4.2

Bond lengths, start to saddle to product (Å; atoms in order): C4–N5 1.46, 2.07, 5.27; C6–H17 1.10, 1.34, 3.44; C1–H17 4.23, 1.40, 1.09


CO[C@@](F)(Cl)[Si@]1(S)CS1 → COC(F)(Cl)[Si]1([S-])C[SH+]1 ([1,3] hydrogen shift)

Start (Å)
C -2.5 0.1 0.8
O -1.1 -0.1 0.7
C -0.5 0.4 -0.5
F -1.1 -0.1 -1.6
Cl -0.8 2.2 -0.6
Si 1.3 0.1 -0.4
S 2.0 0.3 -2.4
C 1.9 -1.2 0.7
S 2.4 0.5 1.2
H -2.8 -0.4 1.7
H -2.7 1.2 0.9
H -3.1 -0.3 -0.1
H 3.3 0.3 -2.0
H 1.2 -1.7 1.4
H 2.7 -1.9 0.5

Saddle point (Å), 1.26 eV above the start
C -2.6 0.2 -0.4
O -1.2 -0.1 -0.3
C -0.4 0.9 0.1
F -0.5 2.0 -0.7
Cl -0.9 1.5 1.7
Si 1.4 0.2 0.2
S 3.0 1.3 0.8
C 1.6 -1.4 -0.6
S 1.7 -1.7 1.2
H -3.0 0.4 0.6
H -2.7 1.1 -1.0
H -3.1 -0.6 -0.9
H 2.8 -0.5 1.3
H 2.6 -1.6 -1.1
H 0.8 -1.9 -1.0

Product (Å), 0.55 eV from the start
C -2.5 0.0 -0.2
O -1.1 -0.1 -0.3
C -0.4 1.0 0.1
F -0.7 2.0 -0.8
Cl -0.8 1.6 1.7
Si 1.5 0.6 -0.1
S 2.9 1.9 0.3
C 1.7 -1.1 -0.7
S 1.4 -1.6 1.1
H -2.9 0.1 0.8
H -2.8 0.8 -0.9
H -2.9 -0.9 -0.7
H 2.7 -1.4 1.5
H 2.6 -1.5 -1.1
H 0.8 -1.5 -1.2

Bond lengths, start to saddle to product (Å; atoms in order): S7–H13 1.34, 1.80, 3.49; S9–H13 3.35, 1.64, 1.34